Computed reactions, easiest found (electronic energies, gas phase; reactants and products apart; closed-shell steps only)

# C=C[C@@H](C)[C@@](C)(N)P
* C/C=C/C.CC(=N)P, activation energy 45.3 ± 0.7 kcal/mol, ΔE = +13.8 ± 0.6 kcal/mol
* C/C=C/C.CC(N)=P, activation energy 47.1 ± 0.6 kcal/mol, ΔE = +9.3 ± 0.6 kcal/mol
* C=CC(C)C(C)=N.P, activation energy 50.4 ± 0.6 kcal/mol, ΔE = +14.2 ± 0.6 kcal/mol
* C[C@@H]1[C@@H](C)P[C@]1(C)N, activation energy 70.9 ± 0.6 kcal/mol, ΔE = -11.3 ± 0.6 kcal/mol
* C=CCC.CC(N)=P, activation energy 76.4 ± 0.6 kcal/mol, ΔE = +11.7 ± 0.6 kcal/mol


# C[C@@H]1[C@@H](Cl)BC12CC2
* C=C1CB[C@H](Cl)[C@H]1C, activation energy 19.0 ± 0.6 kcal/mol, ΔE = -30.3 ± 0.6 kcal/mol
* C=C(C)C1(BCl)CC1, activation energy 27.5 ± 0.6 kcal/mol, ΔE = -39.7 ± 0.6 kcal/mol
* C[C@@H]1[C@@H](BCl)C12CC2, activation energy 28.2 ± 0.6 kcal/mol, ΔE = -26.0 ± 0.6 kcal/mol
* BC1(/C(C)=C/Cl)CC1, activation energy 36.2 ± 0.6 kcal/mol, ΔE = -2.2 ± 0.6 kcal/mol
* B[C@H](Cl)[C@@H](C)C1=CC1, activation energy 40.5 ± 0.6 kcal/mol, ΔE = +30.7 ± 0.6 kcal/mol
* B=C(Cl)C(C)C1CC1, activation energy 45.4 ± 0.6 kcal/mol, ΔE = +21.8 ± 0.6 kcal/mol


# C=C(BO)CC
* CCC1(C)BO1, activation energy 63.7 ± 0.4 kcal/mol, ΔE = +25.6 ± 0.4 kcal/mol
* CCC1CB1O, activation energy 67.9 ± 0.5 kcal/mol, ΔE = +18.6 ± 0.4 kcal/mol
* C=C1CCB1O.[H][H], activation energy 71.2 ± 0.4 kcal/mol, ΔE = +37.6 ± 0.4 kcal/mol  (loss of hydrogen)
* C=C.C=CBO, activation energy 81.7 ± 2.0 kcal/mol, ΔE = +27.6 ± 0.4 kcal/mol  (loss of ethylene)
* OBC1CCC1, activation energy 82.4 ± 2.0 kcal/mol, ΔE = +10.1 ± 0.4 kcal/mol
* B=O.C.C=C=C, activation energy 92.2 ± 0.4 kcal/mol, ΔE = +47.0 ± 0.4 kcal/mol


# C#CC(P)CC.S=C=C1CCO1
* CCC(P)=C=C/C(S)=C1/CCO1, activation energy 9.8 ± 0.8 kcal/mol, ΔE = -45.7 ± 0.9 kcal/mol  (addition)


# CN/C=C(/O)C(N)NO
* C/N=C/C(O)=C\N.NO, activation energy 43.4 ± 0.6 kcal/mol, ΔE = +10.4 ± 0.6 kcal/mol
* CN/C=C(O)\C=N\O.N, activation energy 57.4 ± 0.6 kcal/mol, ΔE = +1.2 ± 0.6 kcal/mol  (loss of ammonia)
* CNC/C(O)=C\N.N=O, activation energy 57.7 ± 0.6 kcal/mol, ΔE = +32.1 ± 2.1 kcal/mol
* CNCC(=O)C(N)NO, activation energy 63.7 ± 0.6 kcal/mol, ΔE = -8.9 ± 0.6 kcal/mol  ([1,3] hydrogen shift)
* CN/C=C(/O)C(=N)N.O, activation energy 67.9 ± 0.6 kcal/mol, ΔE = -42.0 ± 0.6 kcal/mol  (loss of water)


# C/C=C\CF.O[C@@H]1C[C@@H]1Br
* C[C@H](CCF)O[C@@H]1C[C@@H]1Br, activation energy 51.3 ± 0.7 kcal/mol, ΔE = -18.6 ± 0.7 kcal/mol  (addition)